Easiest reactions found, calculated (gas phase, electronic energies; reactants and products apart; from a machine-learned potential, ±0.8 kcal/mol)

Reactions of C#N.CSC(=O)CC1CC1

| product | reaction energy (kcal/mol) | barrier (kcal/mol) | kind |
|---|---|---|---|
| CS/C(=C\C1CC1)OC=N | 12.3 | 42.5 | addition |
| CS/C(=C/C1CC1)OC=N | 11.5 | 44.0 | addition |
| CSC(=O)C(C=N)C1CC1 | -8.7 | 86.7 | addition |

* * *

Reactions of C#N.COC(=O)CC(=O)SC

| product | reaction energy (kcal/mol) | barrier (kcal/mol) | kind |
|---|---|---|---|
| COC(=O)/C=C(\OC=N)SC | 9.6 | 39.6 | addition |
| CO/C(=C\C(=O)SC)OC=N | 18.0 | 43.5 | addition |
| COC(O)(C#N)CC(=O)SC | -2.0 | 50.3 | addition |

* * *

Reactions of C#N.CSC(=O)CC1CO1

| product | reaction energy (kcal/mol) | barrier (kcal/mol) | kind |
|---|---|---|---|
| CS/C(=C/C1CO1)OC=N | 11.7 | 43.1 | addition |
| CS.N#CC(=O)CC1CO1 | 11.3 | 53.6 |  |
| CSC(=O)CC(C#N)CO | -41.6 | 55.3 |  |

* * *

Reactions of C#N.CSC(=O)Cc1ccccc1

| product | reaction energy (kcal/mol) | barrier (kcal/mol) | kind |
|---|---|---|---|
| CSC(=O)/C=C1/C=CC=CC1C=N | 18.4 | 43.2 | addition |
| CSC(=O)CC1=C[C@@H]2C=C[C@H]1N=C2 | 22.5 | 44.7 | [4+2] cycloaddition |
| CSC(=O)C[C@]12C=C[C@H](C=C1)C=N2 | 22.4 | 45.9 | [4+2] cycloaddition |
| CSC(=O)C[C@]12C=C[C@H](C=C1)N=C2 | 24.4 | 47.1 | [4+2] cycloaddition |
| CSC(=O)CC1=CC=C=CC1C=N | 67.3 | 102.8 | addition |

* * *

Reactions of C#N.CSC(=O)Cc1ccncc1

| product | reaction energy (kcal/mol) | barrier (kcal/mol) | kind |
|---|---|---|---|
| CSC(=O)CC1=C[C@H]2N=C[C@@H]1C=N2 | 14.5 | 37.7 | [4+2] cycloaddition |
| CSC(=O)CC1=C[C@@H]2C=N[C@H]1C=N2 | 14.8 | 39.9 | [4+2] cycloaddition |
| CSC(=O)/C=C1/C=CN=CC1C=N | 17.1 | 42.8 | addition |
| CSC(=O)/C=C1\C=CN=CC1C=N | 19.6 | 44.9 | addition |
| CSC(=O)CC1=CCN=CC1C#N | 5.5 | 51.8 | addition |
| CSC(=O)CC1C=CN(C#N)C=C1 | 11.2 | 77.5 | addition |

* * *

Reactions of C#N.CSC(=O)COC(C)=O

| product | reaction energy (kcal/mol) | barrier (kcal/mol) | kind |
|---|---|---|---|
| CS/C(=C\OC(C)=O)OC=N | 13.9 | 44.6 | addition |

* * *

Reactions of C#N.CSC(=O)CCF

| product | reaction energy (kcal/mol) | barrier (kcal/mol) | kind |
|---|---|---|---|
| CS/C(=C/CF)OC=N | 13.6 | 43.4 | addition |
| CS.N#CC(=O)CCF | 11.7 | 54.6 |  |
| CSC(=O)C(C=N)CF | -6.8 | 90.9 | addition |
| CSC(=O)CC(F)C=N | -9.4 | 95.8 | addition |

* * *

Reactions of C#N.CSC(=O)CCCO

| product | reaction energy (kcal/mol) | barrier (kcal/mol) | kind |
|---|---|---|---|
| C=N.CSC(=O)CCC=O | 7.8 | 41.1 |  |
| CS/C(=C/CCO)OC=N | 13.1 | 44.9 | addition |
| CSC(=O)C(C=N)CCO | -7.2 | 88.4 | addition |
| CSC(=O)CC(C=N)CO | -8.3 | 93.8 | addition |